Computed reactions, easiest found (gas phase, no zero-point energy; reactants and products apart; from a machine-learned potential)

{
 "reactant": "C=CCPCC.C=NNCC",
 "reactions_ev": [
  {
   "product": "CC/N=N/CC(C)CPCC",
   "barrier": 1.22,
   "reaction_energy": -1.14,
   "error": 0.03,
   "type": "addition"
  },
  {
   "product": "C=NNCCC(C)CPCC",
   "barrier": 4.0,
   "reaction_energy": -0.95,
   "error": 0.03,
   "type": "addition"
  }
 ]
}

* * *

{
 "reactant": "C[C@@]1(O)CO[C@@H](C=O)O1",
 "reactions_ev": [
  {
   "product": "CC(=O)COC(O)C=O",
   "barrier": 1.88,
   "reaction_energy": 0.11,
   "error": 0.02
  },
  {
   "product": "CC1=COC(C=O)O1.O",
   "barrier": 3.06,
   "reaction_energy": 0.88,
   "error": 0.02,
   "type": "loss of water"
  },
  {
   "product": "C=C1COC(C=O)O1.O",
   "barrier": 3.09,
   "reaction_energy": 0.88,
   "error": 0.02,
   "type": "loss of water"
  },
  {
   "product": "CC(O)(CO)OC=C=O",
   "barrier": 3.5,
   "reaction_energy": 0.89,
   "error": 0.02
  },
  {
   "product": "[C-]#[O+].[CH]OCC(C)(O)O",
   "barrier": 3.58,
   "reaction_energy": 2.59,
   "error": 0.02,
   "type": "loss of carbon monoxide"
  },
  {
   "product": "O[C@@H]1C[C@@]2(O)CO[C@@H]1O2",
   "barrier": 3.61,
   "reaction_energy": -0.23,
   "error": 0.02
  }
 ]
}